Computed reactions and barriers (gas phase, electronic energies; reactants and products apart; ±3 kJ/mol)

reactant: C[C@H](O)C[C@H](C)/C=[C:1](/[OH:2])[Br:3]
product: C[C@H](O)C[C@H](C)C=[C:1]=[O:2].[BrH:3]
bonds: broken C1-Br3, O2-H4; formed Br3-H4
barrier: 184 kJ/mol
reaction energy: 41 kJ/mol

reactant: C[C@@H](C[C@H](C)O)/[CH:1]=C(\Br)[OH:2]
product: C[C@@H](C[C@H](C)O)[CH2:1]C(Br)=[O:2]
bonds: broken O2-H3; formed C1-H3
barrier: 240 kJ/mol
reaction energy: -87 kJ/mol

reactant: C[C@@H](C[C@H](C)/[CH:2]=[C:3](/O)Br)[OH:1]
product: C[C@H]1C[C@H](C)[C@@H:2]([C@@H:3](O)Br)[O:1]1
bonds: broken O1-H4; formed O1-C2, C3-H4
barrier: 246 kJ/mol
reaction energy: -68 kJ/mol

reactant: C[C@@H](C[C@H](C)/[CH:2]=[C:3](/O)Br)[OH:1]
product: C[C@H]1C[C@H](C)[CH2:2][C@@:3](O)(Br)[O:1]1
bonds: broken O1-H4; formed O1-C3, C2-H4
barrier: 264 kJ/mol
reaction energy: -100 kJ/mol

reactant: C[C@H](/C=C(/O)Br)[CH2:3][C@H:1](C)[OH:2]
product: CC(/C=C(/O)Br)[CH3:3].C[CH:1]=[O:2]
bonds: broken C1-C3, O2-H4; formed C3-H4
barrier: 380 kJ/mol
reaction energy: 52 kJ/mol

* * *

reactant: C[C@H]1[C@@H](N)C[NH:3]1.F/[C:2](Br)=C(/Cl)[OH:1]
product: C[C@H]1[C@@H](N)C[NH:3]1.F[CH:2](Br)C(Cl)=[O:1]
bonds: broken O1-H4, N3-H5; formed C2-H5, H4-N3
barrier: -2 kJ/mol
reaction energy: -84 kJ/mol

* * *

reactant: C=[C:2](N=[CH2:1])[CH2:3]C#[C:4]CC
product: C=[C:2]=N[CH2:1][C:4](=C=[CH2:3])CC
bonds: broken C2-C3; formed C1-C4
barrier: 150 kJ/mol
reaction energy: 26 kJ/mol

reactant: C=N[C:1](C[C:3]#C[CH2:4]C)=[CH2:2]
product: C=N[C:1]1([CH3:2])C[C:3]1=C=[CH:4]C
bonds: broken C4-H5; formed C1-C3, C2-H5
barrier: 228 kJ/mol
reaction energy: 66 kJ/mol

reactant: C=C([N:2]=[CH2:1])[CH2:3]C#[C:4]CC
product: C=C1[NH:2][CH2:1][C:4](CC)=C=[CH:3]1
bonds: broken C3-H5; formed C1-C4, N2-H5
barrier: 267 kJ/mol
reaction energy: 28 kJ/mol